Isomers by computed energy, kcal/mol (electronic energies, gas phase; best shapes found; ±0.6 kcal/mol)

isomer,energy
C=CC#CC(=C)CC=O,0
C=C=C=C=CCCC=O,18
C=C=C=C(C=C)OC=C,23
C=COC1=CCCC#C1,40
C=C[C@@]12C#CCC[C@@H]1O2,42

isomer,energy
C[C@]1(Cl)C[C@@H]2O[C@@H]2C1,0
C[C@@]1(CCl)C[C@@H]1C=O,1
C[C@@]1(CCl)C=C[C@H]1O,16
C[C@@]1(CCl)C[C@H]2O[C@H]21,26
CC1(CCl)[CH-][O+]=CC1,45

isomer,energy
C/N=C/C=C(/Br)CO,0
CNC/C=C(/Br)C=O,2
C=NC/C=C(/Br)CO,9
CN1CC=C(Br)CO1,26
C=CC(Br)CON=C,33